Easiest reactions found, calculated (electronic energies, gas phase; relative to the pair in contact; products in contact; closed-shell steps only; ±0.5 kcal/mol)

Reactant: C#CCC(C)=O.[Cl-]
Product: C#CC.C=C=O.[Cl-]
Reaction energy: 25.1 kcal/mol
Barrier: 72.4 kcal/mol